[1,5] hydrogen shift, calculated barrier (gas phase, no zero-point energy; closed-shell steps only)

barrier in eV
CC(=O)/C=C\[O-] → C=C([O-])/C=C\O: 1.32 ± 0.01
C=C/C=N\CP → C/C=C\N=C/P: 1.54 ± 0.02
CC1=NC(F)C=N1 → CC1=NCC(F)=N1: 1.21 ± 0.02
O=C(O)C1=CCO1 → OC(O)=C1C=CO1: 3.38 ± 0.01
CC(=C(O)O)/C(C)=N/O → C/C(NO)=C(\C)C(=O)O: 0.19 ± 0.03
C=C=C(CCl)C(=O)Cl → C#C/C(CCl)=C(\O)Cl: 2.22 ± 0.03
CC=C=C=C(O)C(N)CCC → CCC#C/C(O)=C(/N)CCC: 2.61 ± 0.03
CCC(=S)C(=C=N)C(C)CC → CC/C(S)=C(/C#N)C(C)CC: 0.89 ± 0.03
C=C/N=C1\CCS1 → C/C=N\C1=CCS1: 1.86 ± 0.02
CC=C=C=C(O)C(N)CCC → CCC#CC(=O)C(N)CCC: 2.19 ± 0.03
C=C(SC)C(C)=C=S → C=[S+]C(=C)/C(C)=C/[S-]: 1.88 ± 0.09
CN/C(O)=C(\C=C=O)CCP → C/N=C(O)\C(=C/C=O)CCP: 1.61 ± 0.04